Lowest calculated barriers found (gas phase, electronic energies; products apart; closed-shell steps only)

reaction, barrier, reaction energy (kcal/mol)
CC[C@@](C)(O)[C@@H]1NO[C@H]1N -> CC[C@@](C)(O)[C@@H](C=N)NO | 47.0 ± 0.7 | -3.3 ± 0.7
CC[C@@](C)(O)[C@@H]1NO[C@H]1N -> CC[C@@](C)(O)[C@@H](C=[NH2+])N[O-] | 53.6 ± 2.1 | 30.0 ± 2.1
CC[C@@](C)(O)[C@@H]1NO[C@H]1N -> C/C=C(\C)[C@@H]1NO[C@H]1N.O | 76.2 ± 0.7 | 17.3 ± 0.7
CC[C@@](C)(O)[C@@H]1NO[C@H]1N -> CC/C(C)=C1/NOC1N.O | 78.1 ± 0.7 | 16.2 ± 0.7